Retro-[2+2] cycloaddition, calculated (electronic energies, gas phase; products apart; closed-shell steps only; ±0.7 kcal/mol)

(reaction energy; kcal/mol)
- C/N=C1\OC(C)N1C → CC=O.CN=C=NC: 14.6
- C=C1OC(=O)[C@H]1[C@@H](C)CC → C=C=CC(C)CC.O=C=O: -0.3
- CCC1(CN)CCO1 → C=C.CCC(=O)CN: 4.9
- CSCC(C)(C)C1(C)CCO1 → C=C(C)C(C)(C)CSC.C=O: 14.8
- CC(=N)N(O)[C@]1(C)C[C@@H](C)O1 → C=CC.CC(=N)N(O)C(C)=O: -0.5
- CSCC(C)(C)C1(C)CCO1 → C=C.CSCC(C)(C)C(C)=O: 3.9